Computed barriers for different R in [R]NC(C)=O with formonitrile oxide ([3+2] cycloaddition) (gas phase, no zero-point energy; relative to separate molecules; lowest routes found; ±0.7 kcal/mol)

R = acetyl: C#[N+][O-].CC(=O)NC(C)=O → CC(=O)NC1(C)OC=NO1

| R | barrier (kcal/mol) | reaction energy (kcal/mol) |
|---|---|---|
| trimethylsilyl | 21.9 | -22.6 |
| acetyl | 22.3 | -26.1 |
| carboxy | 21.9 | -26.0 |
| hydroxymethyl | 18.1 | -23.2 |
| aminomethyl | 22.4 | -22.2 |
| benzyl | 19.6 | -22.7 |